Loss of acetaldehyde: 12 computed examples (electronic energies, gas phase; reactants and products apart; closed-shell steps only; machine-learned potential)

barrier, reaction energy in kcal/mol
C=C[C@H](CC)C(=C)[C@@H](C)O → C=CC(C=C)CC.CC=O: 88.5 ± 0.4, +14.0 ± 0.4
CO[C@](C)(N)C[C@H](C)O → CC=O.COC(C)(C)N: 95.4 ± 0.7, +14.6 ± 0.6
CC(=O)N1C=CCC1Br → BrC1C=CC=N1.CC=O: 78.4 ± 0.6, +36.6 ± 0.6
CC[C@]1(C(C)C)CS[C@@H](C)O1 → CC=O.CCC(C=S)C(C)C: 66.0 ± 0.8, +27.4 ± 0.8
CC(O)COCS → CC=O.COCS: 86.0 ± 0.5, +16.4 ± 0.5
C=CC(C)(OCC)C(C)=S → C/C=C(\C)C(C)=S.CC=O: 45.9 ± 0.7, -0.9 ± 0.7
C=C(C(C)O)C(C)(C)C(=O)F → C=CC(C)(C)C(=O)F.CC=O: 85.9 ± 0.8, +12.8 ± 0.8
C=COC(CC)CNC → C/C=C\CNC.CC=O: 50.4 ± 0.7, +8.7 ± 0.6
C=C(C)[C@H](C)[C@H](C)O → C=C(C)CC.CC=O: 88.0 ± 0.3, +14.6 ± 0.3
C=CON(C)S.OC1(CS)CN1 → CC=O.CN=S.OC1(CS)CN1: 32.3 ± 0.9, -15.0 ± 2.2
C/C(F)=C(\Cl)C(C)O → C/C(F)=C\Cl.CC=O: 84.7 ± 0.6, +15.9 ± 0.6
CCOCC#CCSC → C=C=CCSC.CC=O: 47.3 ± 0.6, +2.0 ± 0.6